Easiest reactions found, calculated (electronic energies, gas phase; reactants and products apart; closed-shell steps only)

C#CC1(O)O/C1=C\C
  C#CC(=O)/C(O)=C/C   barrier 0.71 ± 0.01 eV, ΔE = -1.63 ± 0.01 eV

CC(C)=CNN.CC(C)=NO
  CC(C)=CNN.CC(C)=[NH+][O-]   barrier 2.12 ± 0.04 eV, ΔE = 0.47 ± 0.03 eV  (hydrogen shift, carried by another molecule)